Computed reactions, easiest found (gas phase, no zero-point energy; machine-learned potential)

{
  "reactant": "FC(F)(F)OCC(=S)CCl",
  "reactions_kj_mol": [
    {
      "product": "FC(F)(F)O/C=C(\\S)CCl",
      "barrier": 223,
      "reaction_energy": 1,
      "error": 3
    },
    {
      "product": "C=C(COC(F)(F)F)SCl",
      "barrier": 229,
      "reaction_energy": 16,
      "error": 9,
      "type": "[1,3] shift of a group"
    },
    {
      "product": "FC(F)(F)OC/C(S)=C\\Cl",
      "barrier": 239,
      "reaction_energy": 5,
      "error": 3,
      "type": "[1,3] hydrogen shift"
    },
    {
      "product": "FC(F)(F)O/C=C(/S)CCl",
      "barrier": 240,
      "reaction_energy": 1,
      "error": 3,
      "type": "[1,3] hydrogen shift"
    }
  ]
}